Hydrogen shift, calculated (gas phase, no zero-point energy; closed-shell steps only; machine-learned potential)

barrier, reaction energy in kcal/mol
FCC1[CH+]CCC1 | FCC1C[CH+]CC1 | 24.5 ± 0.5 | -2.3 ± 0.5
[CH+]1CCCC1C1CCC1 | [CH+]1CCC(C2CCC2)C1 | 30.5 ± 0.4 | 8.2 ± 0.4
C=C1NPC(C)C(=S)B1C | C=C1[NH+]=P[C@H](C)[C@H]([S-])B1C | 36.8 ± 2.1 | 30.7 ± 2.1
CC(=O)[SH+]Cc1ccccc1 | CC(=O)SC[C+]1C=CCC=C1 | 43.9 ± 0.8 | 3.4 ± 0.8
N=CC1CCC=NC1 | [NH-]/C=C1\CCC=[NH+]C1 | 71.6 ± 0.6 | 47.8 ± 0.6
C=C1NNCN1C | C=C1[N-]NC[NH+]1C | 77.0 ± 0.5 | 41.9 ± 0.5